Loss of hydrogen cyanide, calculated barrier and reaction energy (gas phase, electronic energies; products apart; closed-shell steps only)

barrier, reaction energy in kcal/mol
C=NN1CNSC1=O → C#N.OC1=NCNS1: 47 ± 1, -3 ± 1
CC[C@H](Cl)[C@@H](C=N)OC → C#N.CCC(Cl)COC: 100 ± 2, 10 ± 1
N=C[O+]=[SiH-] → C#N.[OH+]=[SiH-]: 60 ± 1, 7 ± 1
N=C[O+]=[SiH-] → C#N.O=[SiH2]: 46 ± 1, 7 ± 1
C=C(C#N)/C(C)=C\N → C#N.C=C=C(C)C=N: 66 ± 1, 41 ± 1
C=NC(C)(C=O)C1=NC1 → C#N.C/C(=C/O)C1=NC1: 45 ± 1, -2 ± 1